[1,3] hydrogen shift: 15 computed examples (gas phase, no zero-point energy; closed-shell steps only; from a machine-learned potential, ±0.6 kcal/mol)

(barrier, reaction energy; kcal/mol)
- CCC(=O)COC(C)F → C/C=C(/O)COC(C)F: 71.5, 10.2
- N#CC(S)(O/N=C/O)C1=C[SiH2]1 → N#CC(S)(ONC=O)C1=C[SiH2]1: 42.3, -2.4
- COC1=NNC(=C=C=O)C1 → COC1=NN=C(C=C=O)C1: 45.9, -9.2
- C=C(C)/C(C)=N\S → C=C(C)C(=C)NS: 64.0, 4.5
- COCO[Si](C)(C)N → [CH2-][Si](C)([NH3+])OCOC: 70.3, 55.2
- CC[C@H](N)[C@H](C)OC → CCC([NH3+])[C-](C)OC: 73.5, 71.0
- C/C(N)=C(\O)C(C)N → C=C([NH3+])[C-](O)C(C)N: 75.5, 59.7
- CCC(=O)COC(C)F → CC/C(O)=C/OC(C)F: 79.7, 7.7
- C=C1NC=C(C)OC1=C → C=C1OC(C)=CN=C1C: 58.4, -11.7
- CCC1=NCC(=O)O1 → CCc1ncc(O)o1: 80.8, 14.7
- BSC(Cl)(Br)/C(N)=C\C → BSC(Cl)(Br)C(=N)CC: 61.3, -7.3
- CSC(C=O)CC(C)=O → CS/C(=C/O)CC(C)=O: 71.7, 5.9
- CC(CPN)C(=S)CCl → CC(CPN)/C(S)=C\Cl: 57.0, 4.6
- CCC1SCNC1=O → CCC1SCN=C1O: 49.0, 8.2
- CC(=O)SN(C)N → C=C(O)SN(C)N: 70.8, 23.2